Computed reactant, transition state and product (gas phase, electronic energies; from a machine-learned potential, ±0.5 kcal/mol)

N=C1[C@H](N)[C@H]1S → N/C=C(/N)C=S

12
reactant, positions in Å
N -0.787 -0.652 1.851
C -0.323 -0.351 0.719
C 0.780 -0.165 -0.222
N 1.768 0.835 0.027
C -0.714 0.170 -0.592
S -1.553 -0.917 -1.727
H -0.035 -0.968 2.465
H 1.155 -1.056 -0.713
H 2.067 1.283 -0.829
H 1.430 1.547 0.659
H -0.957 1.225 -0.658
H -2.539 -1.282 -0.899

12
transition state, 11.7 kcal/mol above the reactant
N -0.536 -1.780 -0.596
C -0.094 -0.597 -0.351
C -0.748 0.667 -0.112
N -0.428 1.810 -0.790
C 0.976 -0.237 0.514
S 1.569 -1.356 1.705
H -1.470 -1.728 -0.996
H -1.643 0.686 0.495
H 0.359 1.762 -1.413
H -0.524 2.688 -0.305
H 1.534 0.675 0.380
H 0.911 -2.402 1.177

12
product, -30.8 kcal/mol relative to the reactant
N -0.741 -1.672 0.216
C -0.078 -0.433 0.091
C -0.795 0.659 -0.313
N -0.310 1.892 -0.657
C 1.288 -0.325 0.483
S 2.235 -1.573 0.966
H -1.153 -1.978 -0.653
H -1.861 0.540 -0.461
H 0.645 2.111 -0.438
H -0.944 2.664 -0.567
H 1.706 0.678 0.509
H -0.084 -2.375 0.532

Changing bonds at start, saddle and product (Å; atoms numbered as listed): C3-C5 1.58, 2.04, 2.44; S6-H12 1.34, 1.34, 2.49; N1-H12 3.32, 2.37, 1.01


CON(CC#N)SC → COCN(C#N)SC

16
reactant, positions in Å
C -2.341 0.075 -0.946
O -0.962 -0.256 -0.954
N -0.526 -0.376 0.410
C 0.513 -1.403 0.322
C 1.090 -1.678 1.637
N 1.576 -1.937 2.653
S -0.016 1.128 1.038
C 1.377 1.581 -0.012
H -2.919 -0.708 -0.456
H -2.625 0.159 -1.992
H -2.503 1.028 -0.443
H 1.310 -1.118 -0.370
H 0.043 -2.308 -0.057
H 2.262 0.985 0.199
H 1.592 2.622 0.220
H 1.093 1.502 -1.059

16
transition state, 75.6 kcal/mol above the reactant
C -2.414 -0.450 -1.224
O -1.083 0.029 -1.159
N -0.636 0.112 0.765
C -0.069 -0.838 -0.090
C 1.180 -1.470 1.518
N 2.147 -1.516 2.173
S 0.064 1.461 1.190
C 1.698 1.522 0.468
H -2.547 -1.348 -0.618
H -2.630 -0.691 -2.265
H -3.107 0.317 -0.879
H 0.859 -0.680 -0.612
H -0.527 -1.809 -0.105
H 2.274 0.676 0.845
H 2.130 2.464 0.803
H 1.626 1.517 -0.618

16
product, -26.4 kcal/mol relative to the reactant
C -2.410 -0.978 -0.733
O -1.362 -0.379 -1.482
N 0.072 0.049 0.375
C -0.113 -0.603 -0.920
C -0.003 -0.679 1.495
N -0.061 -1.346 2.445
S 0.399 1.708 0.481
C 2.193 1.680 0.615
H -2.210 -2.041 -0.568
H -3.317 -0.869 -1.317
H -2.540 -0.486 0.232
H 0.617 -0.192 -1.612
H 0.064 -1.671 -0.759
H 2.499 1.119 1.495
H 2.498 2.720 0.727
H 2.644 1.268 -0.283

Bond lengths, start to saddle to product (Å; atoms in order): O2-N3 1.44, 1.98, 2.38; C4-C5 1.46, 2.13, 2.42; O2-C4 2.26, 1.71, 1.39; N3-C5 2.41, 2.52, 1.34